Calculated barriers (gas phase, no zero-point energy; closed-shell steps only)

{
 "reactant": "COC/[O+]=C(C)/C=C/CC#N",
 "reactions_kcal_mol": [
  {
   "product": "C=O.C=[O+]C(C)/C=C/CC#N",
   "barrier": 37,
   "error": 1,
   "type": "loss of formaldehyde"
  },
  {
   "product": "C/[O+]=C(C)\\C=C\\CC#N.C=O",
   "barrier": 66,
   "error": 1,
   "type": "loss of formaldehyde"
  }
 ]
}

{
 "reactant": "C=C(C)CO/C(C#N)=C/C",
 "reactions_kcal_mol": [
  {
   "product": "C=C(C)CC(C)C(=O)C#N",
   "barrier": 28,
   "error": 1,
   "type": "[3,3] sigmatropic shift"
  }
 ]
}

{
 "reactant": "CC1OCNOC1=O",
 "reactions_kcal_mol": [
  {
   "product": "CC(OC=N)C(=O)O",
   "barrier": 56,
   "error": 1
  },
  {
   "product": "C[C@@H]1O[C@@H](N)OC1=O",
   "barrier": 59,
   "error": 1
  },
  {
   "product": "C=NOC(=O)C(C)O",
   "barrier": 61,
   "error": 1
  },
  {
   "product": "C[C@@H]1OCN2O[C@@]12O",
   "barrier": 70,
   "error": 1
  },
  {
   "product": "C=CC(=O)ONCO",
   "barrier": 71,
   "error": 1
  },
  {
   "product": "CC1=C(O)ONCO1",
   "barrier": 77,
   "error": 1,
   "type": "[1,3] hydrogen shift"
  }
 ]
}

{
 "reactant": "COC1(C)CC2=C1C2",
 "reactions_kcal_mol": [
  {
   "product": "C=C1C/C1=C(\\C)OC",
   "barrier": 20,
   "error": 1,
   "type": "ring opening"
  },
  {
   "product": "C=C1C/C1=C(/C)OC",
   "barrier": 21,
   "error": 1,
   "type": "ring opening"
  },
  {
   "product": "C=C1CC2=C1C2.CO",
   "barrier": 73,
   "error": 1,
   "type": "loss of methanol"
  }
 ]
}

{
 "reactant": "CCC[C@@]1(C)C[C@@H](S)CO1",
 "reactions_kcal_mol": [
  {
   "product": "C=C(CCC)CC(S)CO",
   "barrier": 67,
   "error": 1
  },
  {
   "product": "CC/C=C(\\C)CC(S)CO",
   "barrier": 69,
   "error": 1
  },
  {
   "product": "CCCC1(C)C=CCO1.S",
   "barrier": 71,
   "error": 1,
   "type": "loss of hydrogen sulfide"
  },
  {
   "product": "C.CCCC1=CC(S)CO1",
   "barrier": 90,
   "error": 2,
   "type": "loss of methane"
  }
 ]
}

{
 "reactant": "COP(C)C(C)Cl",
 "reactions_kcal_mol": [
  {
   "product": "COC(C)P(C)Cl",
   "barrier": 46,
   "error": 1
  },
  {
   "product": "COP(Cl)C(C)C",
   "barrier": 54,
   "error": 1
  },
  {
   "product": "C=CP(C)OC.Cl",
   "barrier": 54,
   "error": 1,
   "type": "loss of hydrogen chloride"
  }
 ]
}